Calculated reactions (electronic energies, gas phase; closed-shell steps only; machine-learned potential)

CCC(C)/C=C/Cl
- C/C=C/CCl.C=C: barrier 2.64 ± 0.02 eV  (loss of ethylene)
- C/C=C\CCl.C=C: barrier 2.70 ± 0.02 eV  (loss of ethylene)
- C[C@H]1CC[C@H]1CCl: barrier 3.23 ± 0.09 eV
- C#CC(C)CC.Cl: barrier 3.23 ± 0.02 eV  (loss of hydrogen chloride)
- CC.CC=C=CCl: barrier 5.44 ± 0.02 eV  (loss of ethane)